Isomers by computed energy, kJ/mol (gas phase, no zero-point energy; best shapes found; ±3 kJ/mol)

isomer,energy
C[C@]1(O)PC=C[C@@H](O)C1=O,0
CC1=P[C@@H](O)C[C@@H](O)C1=O,19
C[C@@]12O[C@@H](C[C@@H](O)C1=O)P2,51
CC(=P)C(=O)C(O)CC=O,51
CC(=O)C(=O)C(O)CC=P,53
C[C@@]12O[C@H]3C[C@@H](O)[C@]1(O)P32,89

isomer,energy
S=C=C=C=C=CCl,0
C#CC(Cl)=C=C=S,9
ClC1=C=CSC#C1,124
ClC12C#CSC1=C2,329

isomer,energy
C[SiH2]C(=N)C#CN(C)C,0
C/[SiH]=C(\N)C#CN(C)C,91
C[SiH-]NC#CC=[N+](C)C,97

isomer,energy
CCN1COC(C)C1,0
C/C=C/N(CC)CO,21
C/C=C\N(CC)CO,31

isomer,energy
O=CONC(O)C#CS,0
OC1NOCOC1=C=S,7
NOCOC(=C=S)C=O,29
O/C=N/OCOC=C=S,36
O=CNOCOC#CS,82

isomer,energy
CC1C=CCS1,0
C/C=C/C(C)=S,37
C=C/C=C(/C)S,55
CC(=S)C1CC1,73
CC1(S)C=CC1,108

isomer,energy
O/N=C(/Cl)C1CCON1,0
C=CC(NO)/C(Cl)=N\O,43
CCON/C=C(/Cl)N=O,96
NOCC/C=C(/Cl)N=O,107

isomer,energy
Cn1cnnc1O,0
Cn1c[nH+]nc1[O-],15
CN1CN=NC1=O,40
CN/C=N\N=C=O,85
COC1=NCN=N1,97

isomer,energy
O=C(Cl)C1=CC=NC1=O,0
N#C/C=C(\C=O)C(=O)Cl,16
[C-]#[N+]CC(=C=O)C(=O)Cl,75
O=C=C(C(=O)Cl)C1C=N1,144
O=C1OC(Cl)=C1C1C=N1,249
O=C=C=C(Cl)OC1C=N1,296
O=C(Cl)C#COC1C=N1,337
O=C1C2=C(Cl)O[C@@H]3[C@H]2N13,356

isomer,energy
CC1=NC(C)(C)C(=O)N1C,0
C=C1NC(C)(C)C(=O)N1C,40
COC1=NC(C)=NC1(C)C,81
C=C1[N-]C(C)(C)C(O)=[N+]1C,273